Calculated reaction path (gas phase, electronic energies; ±3 kJ/mol)

CC1=CN[C@H](C)[C@H](C)C1 → C=C[C@H](C)C[C@@H](C)C=N

Start (Å)
C -2.086 1.819 -1.083
C -1.281 0.691 -0.517
C -1.812 -0.205 0.324
N -1.122 -1.303 0.852
C 0.336 -1.192 0.843
C 0.841 -0.242 1.926
C 0.752 -0.784 -0.573
C 2.259 -0.807 -0.769
C 0.158 0.578 -0.931
H -3.103 1.818 -0.693
H -1.633 2.784 -0.843
H -2.140 1.758 -2.172
H -2.855 -0.145 0.612
H -1.486 -1.589 1.748
H 0.735 -2.191 1.036
H 0.432 0.758 1.782
H 0.529 -0.596 2.908
H 1.929 -0.175 1.926
H 0.301 -1.527 -1.237
H 2.510 -0.623 -1.814
H 2.747 -0.035 -0.174
H 2.684 -1.770 -0.487
H 0.246 0.735 -2.010
H 0.749 1.378 -0.467

Saddle point (Å), 281 kJ/mol above the start
C -1.541 2.095 -0.385
C -1.095 0.666 -0.257
C -1.980 -0.344 0.147
N -1.554 -1.588 0.127
C 0.585 -1.255 0.904
C 0.519 -0.127 1.731
C 0.950 -0.984 -0.515
C 2.443 -0.707 -0.700
C 0.118 0.242 -1.049
H -2.438 2.281 0.204
H -0.764 2.782 -0.045
H -1.763 2.350 -1.425
H -2.892 -0.046 0.667
H -2.162 -2.182 0.689
H 0.458 -2.262 1.266
H -0.436 0.488 1.085
H 0.279 -0.253 2.779
H 1.246 0.659 1.535
H 0.681 -1.856 -1.106
H 2.653 -0.470 -1.745
H 2.766 0.139 -0.093
H 3.043 -1.573 -0.423
H -0.205 -0.026 -2.057
H 0.780 1.108 -1.146

Product (Å), 79 kJ/mol from the start
C -1.539 2.021 -0.405
C -1.146 0.580 -0.075
C -2.175 -0.342 -0.666
N -1.897 -1.216 -1.549
C 1.245 -0.778 1.564
C 1.229 0.360 2.258
C 0.890 -0.965 0.114
C 2.138 -1.411 -0.651
C 0.271 0.265 -0.542
H -2.569 2.233 -0.118
H -0.891 2.721 0.120
H -1.441 2.207 -1.477
H -3.193 -0.188 -0.297
H -2.739 -1.714 -1.830
H 1.582 -1.679 2.069
H -1.208 0.460 1.010
H 1.542 0.384 3.292
H 0.910 1.297 1.822
H 0.163 -1.780 0.054
H 1.881 -1.675 -1.676
H 2.874 -0.605 -0.672
H 2.602 -2.276 -0.178
H 0.249 0.106 -1.621
H 0.912 1.131 -0.361

Bond lengths, start to saddle to product (Å; atoms in order): N4-C5 1.46, 2.30, 4.44; C6-H16 1.09, 1.31, 2.74; C2-H16 2.87, 1.51, 1.09